Reactions found by calculation (electronic energies, gas phase; relative to separate molecules; machine-learned potential, ±4 kJ/mol)

CS[CH:2](F)C=[CH2:1].C[c:3]1oc(F)c[cH:4]1 → CS/[C:2](F)=C\[CH2:1][C:3]1(C)OC(F)=C[CH2:4]1 (addition): broken C2-H5; formed C1-C3, H5-C4; activation energy 165 kJ/mol, energy change -57 kJ/mol

CSC(F)[CH:2]=[CH2:1].Fc1c[cH:4]c([CH3:3])o1 → CS[C@@H](F)[C@H:2]([CH3:1])[C@H:4]1C=C(F)OC1=[CH2:3] (addition): broken C3-H5; formed C1-H5, C2-C4; activation energy 187 kJ/mol, energy change -49 kJ/mol